Isomers, calculated energies in kJ/mol (gas phase, electronic energies; best shapes found; ±2 kJ/mol)

C=C1C[C@H](O)[C@@H](N)[C@@H]1[SiH3] < C=C(C)[C@@H]([SiH3])[C@H](N)C=O < C/C(=C/[SiH3])CC(O)C=N < C=C(CC=O)C([SiH3])CN < C=C(CCO)C([SiH3])C=N
0, 28, 35, 42, 62

---

CC(C)(C)CC(=O)[O-] < CC(C)(C)/C=C(\[O-])O < C=C([O-])OC(C)(C)C < CC1(C)CC([O-])(O)C1
0, 107, 144, 186

---

CC1(Cl)C=C(Cl)CC1 < CC1(Cl)CC=C(Cl)C1 < Cl[C@@]12CC[C@@](Cl)(C1)C2 < ClC[C@]12CC[C@@]1(Cl)C2
0, 5, 44, 133

---

C=CC(=S)C(C)N < C/C=C1/SC1(C)N < C=C=C(S)C(C)N
0, 6, 66